Calculated reactions and barriers (gas phase, electronic energies; products apart, ions in contact)

CC[Si:1](C)(NC)[C:2](=O)[CH3:3]>>CC[Si:1](C)(NC)[CH3:3].[O+]#[C-:2]
broken Si1–C2, C2–C3; formed Si1–C3
barrier 51.0 ± 0.6 kcal/mol   energy change -3.7 ± 0.6 kcal/mol

CC[Si](C)([NH:1]C)[C:2](C)=[O:3]>>CC[Si@@]1(C)[N:1](C)[C@:2]1(C)[OH:3]
broken N1–H4; formed N1–C2, O3–H4
barrier 59.3 ± 0.6 kcal/mol   energy change 30.0 ± 0.6 kcal/mol

CC[Si](C)(NC)C([CH3:1])=[O:2]>>CC[Si](C)(NC)C(=[CH2:1])[OH:2]
broken C1–H3; formed O2–H3
barrier 64.9 ± 0.6 kcal/mol   energy change 5.3 ± 0.6 kcal/mol

CC[Si:1](C)([NH:2]C)[C:3](=O)[CH3:4]>>CC/[Si:1](C)=[N:2]/C.[CH4:4].[O+]#[C-:3]
broken Si1–C3, N2–H5, C3–C4; formed C4–H5
barrier 73.3 ± 0.6 kcal/mol   energy change 44.5 ± 0.6 kcal/mol

CC(=O)[Si:2](C)([CH2:1]C)[NH:3]C>>CC(=O)/[Si:2](C)=[N:3]\C.C[CH3:1]
broken C1–Si2, N3–H4; formed C1–H4
barrier 81.0 ± 0.6 kcal/mol   energy change 48.0 ± 0.6 kcal/mol


C=C1OC(=[CH2:1])[CH:2](C)[O:3]C1=[NH:4]>>C=C1O/C(=[CH:2]/C)[CH2:1][NH:4]C1=[O:3]
broken C2–O3; formed C1–N4
barrier 52.5 ± 0.7 kcal/mol   energy change -14.6 ± 0.7 kcal/mol

C=C1OC(=C)[CH:1]([CH3:2])[O:3]C1=[NH:4]>>C=C(OC(=C)[CH:1]=[CH2:2])C(=[O:3])[NH2:4]
broken C1–O3, C2–H5; formed N4–H5
barrier 56.3 ± 0.7 kcal/mol   energy change -4.8 ± 0.7 kcal/mol

C=C1OC(=C)[C:2](=[NH:3])[O:1]C1C>>C=C(OC(=C)[C:2]#[N:3])C(C)[OH:1]
broken O1–C2, N3–H4; formed O1–H4
barrier 65.8 ± 0.7 kcal/mol   energy change 7.9 ± 0.7 kcal/mol

C=C1OC(=C)[CH:1]([CH3:2])[O:3]C1=N>>C=C(OC(=C)[CH:1]=[CH2:2])C(=N)[OH:3]
broken C1–O3, C2–H4; formed O3–H4
barrier 66.1 ± 0.7 kcal/mol   energy change 9.7 ± 0.7 kcal/mol

CC1OC(=N)C(=[CH2:1])[O:2][C:3]1=[CH2:4]>>CC(OC(=N)C([CH3:1])=[O:2])[C:3]#[CH:4]
broken O2–C3, C4–H5; formed C1–H5
barrier 76.4 ± 0.7 kcal/mol   energy change 13.6 ± 0.7 kcal/mol

CC1OC(=N)[C:2](=[CH2:1])[O:3]C1=[CH2:4]>>CC(OC(=N)[C:2]#[CH:1])C(=[O:3])[CH3:4]
broken C1–H5, C2–O3; formed C4–H5
barrier 79.2 ± 0.7 kcal/mol   energy change 13.3 ± 0.7 kcal/mol


O=C(NC(Cl)C[O-:1])[CH3:2]>>[O-]C(NC(Cl)C[OH:1])=[CH2:2]
broken C2–H3; formed O1–H3
barrier 22.7 ± 0.6 kcal/mol   energy change 5.5 ± 0.6 kcal/mol

CC(=O)N[CH:2](Cl)C[O-:1]>>CC(=O)N[C-:2](Cl)C[OH:1]
broken C2–H3; formed O1–H3
barrier 43.8 ± 0.6 kcal/mol   energy change 23.9 ± 0.6 kcal/mol


CPN[CH2:1][C:2](C)(N)[F:3]>>CPN/[CH:1]=[C:2](/C)N.[FH:3]
broken C1–H4, C2–F3; formed F3–H4
barrier 41.8 ± 0.6 kcal/mol   energy change 17.1 ± 0.6 kcal/mol

CPNC[C:1](C)([NH2:2])[F:3]>>CPNC[C:1](C)=[NH:2].[FH:3]
broken C1–F3, N2–H4; formed F3–H4
barrier 43.2 ± 0.6 kcal/mol   energy change 18.4 ± 0.6 kcal/mol

CPNC[C:1](N)([CH3:2])[F:3]>>CPNC[C:1](N)=[CH2:2].[FH:3]
broken C1–F3, C2–H4; formed F3–H4
barrier 52.8 ± 0.6 kcal/mol   energy change 22.9 ± 0.6 kcal/mol

CC(F)(CN[PH:1]C)[NH2:2]>>CC1(F)CN[P:1](C)[NH:2]1.[H:3][H:4]
broken P1–H3, N2–H4; formed P1–N2, H3–H4
barrier 81.1 ± 0.6 kcal/mol   energy change 11.8 ± 0.6 kcal/mol

CPNC[C:1](F)([CH3:2])[NH2:3]>>CPNC[C:1](F)=[NH:3].[CH4:2]
broken C1–C2, N3–H4; formed C2–H4
barrier 107.5 ± 0.6 kcal/mol   energy change 18.9 ± 0.6 kcal/mol


Cl[CH:2](C[O-:1])Oc1ccccc1>>Cl[C-:2](C[OH:1])Oc1ccccc1
broken C2–H3; formed O1–H3
barrier 32.2 ± 0.8 kcal/mol   energy change 11.6 ± 0.8 kcal/mol

c1ccc(O[CH:3]([CH2:2][O-:1])[Cl:4])cc1>>[Cl-:4].c1ccc(O/[CH:3]=[CH:2]/[OH:1])cc1
broken C2–H5, C3–Cl4; formed O1–H5
barrier 58.1 ± 0.8 kcal/mol   energy change -37.8 ± 0.8 kcal/mol


C[CH2:4][O:3][CH2:2]C(CCN)=[CH2:1]>>C[CH:4]=[O:3].NCCC([CH3:1])=[CH2:2]
broken C2–O3, C4–H5; formed C1–H5
barrier 49.7 ± 0.6 kcal/mol   energy change 1.5 ± 0.6 kcal/mol

C=C(COCC)[CH2:1][CH2:2][NH2:3]>>C=C(COCC)[CH:1]=[CH2:2].[NH3:3]
broken C1–H4, C2–N3; formed N3–H4
barrier 64.9 ± 0.6 kcal/mol   energy change 11.0 ± 0.6 kcal/mol

CCOCC(=[CH2:1])[CH2:2][CH2:3][NH2:4]>>CCOCC([CH3:1])=[CH2:2].[CH2:3]=[NH:4]
broken C2–C3, N4–H5; formed C1–H5
barrier 69.6 ± 2.1 kcal/mol   energy change 20.3 ± 0.6 kcal/mol

CCOC[C:2](=[CH2:1])[CH2:3]CN>>CCOC[C:2]#[CH:1].NC[CH3:3]
broken C1–H4, C2–C3; formed C3–H4
barrier 117.3 ± 0.6 kcal/mol   energy change 38.0 ± 0.6 kcal/mol